[1,2] shift of a group, calculated (electronic energies, gas phase; closed-shell steps only)

(barrier, reaction energy; eV)
NC1=CCCC1C=O | O=CC1CCC=[C-][NH2+]1 | 4.00 ± 0.09 | 2.85 ± 0.02
NC1(F)CCCOS1 | NC1(F)CCC[O+]1[S-] | 2.51 ± 0.02 | 1.41 ± 0.03
CC(=O)C(S)(Br)CP | C/C([O-])=C(/CP)[SH+]Br | 1.67 ± 0.09 | 0.96 ± 0.02
CCC1=CC([O-])(O)C=CC1=O | CCC1=C([O-])C=CC(=O)C1O | 0.64 ± 0.02 | -0.02 ± 0.02
FCP1C[SiH2]CO1 | C=P1(F)C[SiH2]CO1 | 2.01 ± 0.02 | -0.60 ± 0.02
CP([C@H](Cl)CN)[C@@H](F)NCS | CP(Cl)(=CCN)C(F)NCS | 2.40 ± 0.03 | 0.51 ± 0.03